Calculated reaction path (gas phase, electronic energies; from a machine-learned potential, ±0.6 kcal/mol)

C/C(Br)=C(\C)OCN → C/C(O)=C(\C)Br.C=N

Reactant (Å):
C 0.933 0.097 -2.487
C 0.747 -0.357 -1.078
Br 2.244 -1.298 -0.386
C -0.322 -0.190 -0.290
C -1.589 0.506 -0.675
O -0.349 -0.731 0.972
C 0.164 0.147 1.999
N 0.356 -0.558 3.214
H 1.130 -0.758 -3.133
H 1.786 0.769 -2.563
H 0.051 0.612 -2.858
H -2.414 -0.205 -0.616
H -1.557 0.926 -1.675
H -1.799 1.310 0.031
H 1.115 0.553 1.656
H -0.548 0.960 2.153
H -0.510 -0.973 3.531
H 1.027 -1.301 3.080

Transition state (Å), 40.9 kcal/mol above it:
C 1.086 -0.113 -2.462
C 0.675 -0.293 -1.040
Br 2.050 -1.138 0.014
C -0.506 -0.065 -0.399
C -1.660 0.578 -1.139
O -0.732 -0.365 0.840
C 0.219 0.436 2.905
N 0.475 -0.817 2.967
H 1.301 -1.070 -2.943
H 1.983 0.502 -2.548
H 0.293 0.372 -3.027
H -2.517 -0.094 -1.085
H -1.457 0.808 -2.181
H -1.935 1.498 -0.624
H 0.533 0.979 2.032
H -0.262 0.922 3.743
H 0.173 -1.382 3.743
H 0.749 -1.251 2.075

Product (Å), at 6.5 kcal/mol:
C 1.327 -0.446 -2.479
C 0.769 -0.450 -1.094
Br 2.013 -1.087 0.200
C -0.451 -0.079 -0.681
C -1.532 0.427 -1.583
O -0.897 -0.108 0.593
C -0.079 0.628 3.740
N 0.242 -0.439 3.130
H 1.634 -1.451 -2.771
H 2.207 0.194 -2.535
H 0.598 -0.090 -3.201
H -2.393 -0.237 -1.510
H -1.226 0.492 -2.620
H -1.848 1.412 -1.244
H -0.680 1.361 3.212
H 0.215 0.856 4.763
H 0.807 -1.052 3.712
H -0.238 -0.424 1.241

Changing bonds at start, saddle and product (Å; atoms numbered as listed): O6–C7 1.45, 2.41, 3.33; N8–H18 1.01, 1.03, 1.95; O6–H18 2.58, 2.12, 0.98